Computed barriers and reaction energies (gas phase, no zero-point energy; reactants and products apart; ±2 kJ/mol)

reactant: C1=NSN=[CH:2][N:3]=1.N=C1C=CC1[OH:1]
product: N=C1C=CC1[O:1]/[CH:2]=N\SN=C=[NH:3]
bonds: broken O1-H4, C2-N3; formed O1-C2, H4-N3
reaction energy: -129 kJ/mol
barrier: 163 kJ/mol


reactant: C=C1S[C:1]([SiH3:2])=C(C=[S:3])CC1N
product: C=C1S[C@H:1]2C(=C[S:3][SiH2:2]2)C[C@@H]1N
bonds: broken Si2-H4; formed C1-H4, Si2-S3
reaction energy: -135 kJ/mol
barrier: 126 kJ/mol

reactant: C=C1SC([SiH3:1])=C(C=[S:2])CC1N
product: C=C1SC(=[SiH2:1])/C(=C\[SH:2])CC1N
bonds: broken Si1-H3; formed S2-H3
reaction energy: 109 kJ/mol
barrier: 134 kJ/mol

reactant: C=[C:1]1[S:2]C([SiH3])=C(C=S)[CH2:3][CH:4]1N
product: C=[C:1]=[CH:4]N.[SiH3]C(C(C=S)=[CH2:3])=[S:2]
bonds: broken C1-S2, C3-C4
reaction energy: 266 kJ/mol
barrier: 307 kJ/mol


reactant: N#CC#C[CH:1]([NH2:2])[F:3]
product: N#CC#C[CH:1]=[NH:2].[FH:3]
bonds: broken C1-F3, N2-H4; formed F3-H4
reaction energy: 54 kJ/mol
barrier: 213 kJ/mol

reactant: N#C[C:1]#C[CH:2](N)[F:3]
product: N#C[C:1](=C=[CH:2]N)[F:3]
bonds: broken C2-F3; formed C1-F3
reaction energy: 22 kJ/mol
barrier: 234 kJ/mol

reactant: N#C[C:1]#CC(F)[NH2:2]
product: N#C[C:1]1=[C-]C(F)[NH2+:2]1
bonds: formed C1-N2
reaction energy: 239 kJ/mol
barrier: 260 kJ/mol

reactant: N#CC#[C:1][CH:2](F)[NH2:3]
product: F[CH:2]=[NH:3].N#CC#[CH:1]
bonds: broken C1-C2, N3-H4; formed C1-H4
reaction energy: 77 kJ/mol
barrier: 292 kJ/mol

reactant: FC([C:2]#CC#[N:1])[NH2:3]
product: FC1[C:2](=C=C=[NH:1])[NH:3]1
bonds: broken N3-H4; formed N1-H4, C2-N3
reaction energy: 193 kJ/mol
barrier: 389 kJ/mol

reactant: N#C[C:1]#[C:2]C(F)[NH2:3]
product: N#C/[CH:1]=[C:2]1\C(F)[NH:3]1
bonds: broken N3-H4; formed C1-H4, C2-N3
reaction energy: 39 kJ/mol
barrier: 402 kJ/mol